Calculated reaction path (gas phase, no zero-point energy; machine-learned potential, ±1.3 kcal/mol)

N[C@H]1NOCC[C@H]1F → NC(N)C(F)CC=O

17
reactant, positions in Å
N -0.18 1.72 1.48
C 0.59 0.76 0.72
N 0.47 -0.58 1.27
O -0.81 -1.07 0.83
C -0.59 -1.64 -0.45
C 0.32 -0.74 -1.29
C 0.23 0.68 -0.78
F -1.08 1.13 -0.98
H -1.17 1.60 1.27
H 0.06 2.67 1.21
H 1.64 1.04 0.80
H 0.35 -0.50 2.27
H -0.17 -2.64 -0.35
H -1.59 -1.71 -0.89
H 1.36 -1.06 -1.19
H 0.05 -0.79 -2.34
H 0.86 1.35 -1.36

17
transition state, 58.9 kcal/mol above the reactant
N -0.10 1.44 1.63
C 0.83 0.76 0.74
N 1.18 -0.55 1.23
O -1.66 -0.80 0.49
C -1.02 -1.47 -0.51
C 0.04 -0.69 -1.30
C 0.42 0.67 -0.76
F -0.63 1.56 -0.98
H -1.02 1.03 1.49
H -0.17 2.41 1.38
H 1.77 1.34 0.78
H 1.12 -0.47 2.25
H -0.54 -2.32 0.01
H -1.77 -1.94 -1.16
H 0.94 -1.28 -1.37
H -0.32 -0.52 -2.32
H 1.25 1.04 -1.36

17
product, -33.4 kcal/mol relative to the reactant
N -0.27 1.13 1.62
C 0.79 0.68 0.74
N 1.33 -0.62 1.10
O -1.79 -1.08 0.36
C -1.47 -1.12 -0.80
C -0.17 -0.61 -1.37
C 0.46 0.63 -0.77
F -0.35 1.72 -1.07
H -1.08 0.53 1.52
H -0.55 2.07 1.37
H 1.60 1.40 0.83
H 1.77 -0.54 2.01
H 0.55 -1.26 1.23
H -2.14 -1.61 -1.53
H 0.54 -1.44 -1.28
H -0.31 -0.44 -2.43
H 1.40 0.79 -1.31

Bond lengths, start to saddle to product (Å; atoms in order): N3-O4 1.44, 2.95, 3.24; C5-H13 1.09, 1.10, 2.87; N3-H13 2.69, 2.76, 1.01